Computed activation energies (gas phase, electronic energies; from a machine-learned potential, ±0.7 kcal/mol)

reaction, barrier (kcal/mol)
C#CCOC(=O)OCCCl >> C=C=COC(=O)OCCCl  44.2
C#CCOC(=O)OCCCl >> C#CCOC(=O)O.C=CCl  53.5
C#CCOC(=O)OCCCl >> C=C=COCCCl.O=C=O  59.2
C#CCOC(=O)OCCCl >> C#CCOC(=O)OC=C.Cl  68.0
C#CCOC(=O)OCCCl >> O=C1OC/C(=C/CCCl)O1  88.4
C#CCOC(=O)OCCCl >> OC1(OCCCl)C=C=CO1  98.3